Lowest calculated barriers found (gas phase, electronic energies; products apart; closed-shell steps only; from a machine-learned potential, ±0.6 kcal/mol)

From C#CC(O)/C=C/C(=O)Oc1ccccc1
1. C#C.O=C/C=C/C(=O)Oc1ccccc1; barrier 80 kcal/mol; ΔE = 14 kcal/mol